Computed reactions, easiest found (electronic energies, gas phase; relative to separate molecules; products apart, ions in contact; closed-shell steps only; machine-learned potential)

C=COOOCl
1. O=CC[O+]=O.[Cl-]; ΔE -123 ± 9 kJ/mol, Ea = 10 ± 2 kJ/mol
C=C(S)/C(Cl)=C\O
1. C/C(S)=C(/Cl)C=O; ΔE -44 ± 2 kJ/mol, Ea = 89 ± 2 kJ/mol
2. C=C=C(Cl)C=O.S; ΔE +116 ± 2 kJ/mol, Ea = 200 ± 2 kJ/mol
3. OC1CC(S)=C1Cl; ΔE +25 ± 2 kJ/mol, Ea = 206 ± 2 kJ/mol
4. CC(=S)/C(Cl)=C\O; ΔE -54 ± 2 kJ/mol, Ea = 208 ± 2 kJ/mol
5. OC/C(Cl)=C1/CS1; ΔE +43 ± 2 kJ/mol, Ea = 215 ± 2 kJ/mol
CCCNC(C)(O)CC
1. CCC(C)=O.CCCN; ΔE +37 ± 3 kJ/mol, Ea = 163 ± 3 kJ/mol
2. CCC/N=C(/C)CC.O; ΔE +45 ± 3 kJ/mol, Ea = 206 ± 3 kJ/mol
3. C/C=C(\C)NCCC.O; ΔE +59 ± 3 kJ/mol, Ea = 222 ± 3 kJ/mol
4. C.CCCNC(=O)CC; ΔE -33 ± 3 kJ/mol, Ea = 308 ± 3 kJ/mol
5. C.CCC/N=C(\O)CC; ΔE +29 ± 3 kJ/mol, Ea = 378 ± 3 kJ/mol
CC(C#N)N=S.ClC=C=C1CN1
1. C/C(C#N)=[NH+]\[S-].Cl/C=C/C1=NC1; ΔE -165 ± 9 kJ/mol, Ea = 61 ± 9 kJ/mol
CCC1=C(CCl)N(O)C(C)C1
1. CCC1=CC(C)N=C1CCl.O; ΔE -119 ± 3 kJ/mol, Ea = 180 ± 3 kJ/mol
2. C=C1/C(=C/C)CC(C)N1O.Cl; ΔE +66 ± 3 kJ/mol, Ea = 188 ± 3 kJ/mol
3. CC/C=C(CC)\C(CCl)=N\O; ΔE +32 ± 3 kJ/mol, Ea = 307 ± 3 kJ/mol
4. CCC/C(CC)=C(/CCl)N=O; ΔE +78 ± 3 kJ/mol, Ea = 445 ± 4 kJ/mol
CPCc1ccccc1
1. CP1CC12C=CCC=C2; ΔE +130 ± 3 kJ/mol, Ea = 252 ± 3 kJ/mol
2. C.P=Cc1ccccc1; ΔE +91 ± 3 kJ/mol, Ea = 338 ± 9 kJ/mol
3. CP1CC2=CC=CCC21; ΔE +126 ± 3 kJ/mol, Ea = 423 ± 9 kJ/mol